Loss of acetaldehyde, calculated barrier and reaction energy (gas phase, electronic energies; products apart; closed-shell steps only; ±3 kJ/mol)

(barrier, reaction energy; kJ/mol)
C=CON(C)O → C=NO.CC=O: 102, -118
C=CON(C)O → CC=O.CN=O: 108, -64
C=COC(=S)C1C/C1=C/C → C/C=C1/CC1=C=S.CC=O: 265, 108
CC(=O)N(CO)CF → CC=O.O/C=N/CF: 353, 114
CCC(Br)CCC(C)=O → C=CC(Br)CC.CC=O: 360, 135
C[C@H](O)[C@H]([SiH3])CN → CC=O.NCC[SiH3]: 364, 51
CC(O)/C(=C/CC=O)CCl → CC=O.O=CC/C=C\CCl: 367, 68
CC(O)C(C)(C)CCF → CC(C)CCF.CC=O: 373, 54
CC(O)CN(C)CS → CC=O.CN(C)CS: 382, 57
C[C@H]1SC[C@@H](O)C=C1[C@H](C)O → CC=O.C[C@@H]1C=C[C@H](O)CS1: 382, 59